Isomers, calculated energies in kcal/mol (electronic energies, gas phase; best shapes found; from a machine-learned potential)

isomer,energy
C[C@H]1N=CS[C@@]1(C)C=N,0.0
C[C@H]1N2CS[C@@]1(C)C=N2,20.4 ± 0.6
[C-]#[N+]N1CS[C@H](C)[C@H]1C,41.0 ± 0.6

isomer,energy
C#CSC(=O)OCC,0.0
C#CSC(=O)C(C)O,5.1 ± 0.6
C#CS[C@]1(O)O[C@H]1C,29.6 ± 0.6

isomer,energy
CCNC(=N)CC,0.0
CC/N=C(/N)CC,2.0 ± 0.5
C/C=C(/N)NCC,11.1 ± 0.5

isomer,energy
CC1C=CC1=O,0.0
CC(=O)C1C=C1,25.0 ± 0.2
CC1(C=O)C=C1,28.2 ± 0.2
C=CC1(O)C=C1,39.3 ± 0.2
C=COC1=CC1,52.2 ± 0.2
CC1OC12C=C2,55.4 ± 0.2
C[C@H]1O[C@@H]2C=C12,87.2 ± 0.2